Computed reactions, easiest found (gas phase, electronic energies; reactants and products apart; closed-shell steps only)

CCSC(C)([SiH3])Cl
  C=C([SiH3])SCC.Cl   ΔE = 0.68 ± 0.02 eV, Ea = 1.64 ± 0.02 eV
  CCS[SiH2]C(C)Cl   ΔE = -1.02 ± 0.02 eV, Ea = 2.67 ± 0.02 eV
  CC1(Cl)[SiH2]CCS1.[H][H]   ΔE = 0.40 ± 0.02 eV, Ea = 3.39 ± 0.02 eV
C[Si@H](C(S)S)[C@@H]1NOC1=O
  C[SiH](C=N)C(S)S.O=C=O   ΔE = -2.02 ± 0.03 eV, Ea = 1.38 ± 0.03 eV
  C[Si@H](C=S)[C@@H]1NOC1=O.S   ΔE = 0.92 ± 0.03 eV, Ea = 1.84 ± 0.03 eV
  C[SiH](C=C=O)C(S)S.N=O   ΔE = 1.42 ± 0.03 eV, Ea = 2.84 ± 0.03 eV
C[C@H]1OCN[C@@](O)(Cl)CO1
  CC1OCNC(=O)CO1.Cl   ΔE = -0.08 ± 0.03 eV, Ea = 0.68 ± 0.03 eV
  CC(OCN)OCC(=O)Cl   ΔE = 0.18 ± 0.03 eV, Ea = 2.05 ± 0.03 eV
  C=N[C@@](O)(Cl)CO[C@@H](C)O   ΔE = 0.53 ± 0.03 eV, Ea = 2.45 ± 0.03 eV
  CC=O.OC1(Cl)COCN1   ΔE = 0.72 ± 0.03 eV, Ea = 2.46 ± 0.03 eV
  CC1OC=C(O)NCO1.Cl   ΔE = 1.06 ± 0.03 eV, Ea = 3.50 ± 0.03 eV
  COC(C)OCNC(=O)Cl   ΔE = -0.24 ± 0.03 eV, Ea = 3.59 ± 0.03 eV
C#CC(C)N=O.FC1=CC=CC1
  C[C@H](N=O)C1=C[C@@]2(F)C=C[C@@H]1C2   ΔE = -1.65 ± 0.04 eV, Ea = 0.81 ± 0.04 eV
  C[C@H](N=O)C1=C[C@H]2C=C[C@]1(F)C2   ΔE = -1.63 ± 0.04 eV, Ea = 0.83 ± 0.04 eV
  C[C@H](N=O)C1=C[C@@H]2C=C[C@@]1(F)C2   ΔE = -1.64 ± 0.04 eV, Ea = 0.88 ± 0.04 eV
C=C1C2=NN(O)NNN12.OC1=NNSNO1
  ON1N=C2C(COC3=NNSNO3)N2NN1   ΔE = -0.64 ± 0.05 eV, Ea = 2.81 ± 0.05 eV
C[SiH2]/C(CO)=N/C(C)=S
  C[SiH2]C1(/N=C(/C)S)CO1   ΔE = 0.59 ± 0.03 eV, Ea = 1.05 ± 0.03 eV
  C[SiH2]C(=C\O)/N=C(/C)S   ΔE = -0.08 ± 0.03 eV, Ea = 1.21 ± 0.03 eV
  C=C(/N=C(/C)SO)[SiH2]C   ΔE = 0.43 ± 0.03 eV, Ea = 2.59 ± 0.03 eV
  C[SiH2]C1(NC(C)=S)CO1   ΔE = 0.27 ± 0.03 eV, Ea = 2.75 ± 0.03 eV
C=NC(Cl)(OO)C(=C)C
  C#N.CC(C)=C(Cl)OO   ΔE = 0.14 ± 0.03 eV, Ea = 2.20 ± 0.03 eV
  C=C(C)C1(Cl)NCOO1   ΔE = -0.56 ± 0.03 eV, Ea = 2.30 ± 0.03 eV
  C=NC1(Cl)OOC1(C)C   ΔE = -0.08 ± 0.03 eV, Ea = 2.64 ± 0.03 eV
  C=C1CCNC1(Cl)OO   ΔE = -0.72 ± 0.03 eV, Ea = 2.84 ± 0.09 eV
  C/N=C(\Cl)OO.C=C=C   ΔE = 1.27 ± 0.03 eV, Ea = 2.86 ± 0.03 eV
  C=N[C@]1(Cl)OOC[C@H]1C   ΔE = -0.47 ± 0.03 eV, Ea = 3.15 ± 0.03 eV
C=NN(N)O
  C=NN=N.O   ΔE = -0.96 ± 0.02 eV, Ea = 1.34 ± 0.02 eV
  N/N=N/CO   ΔE = -1.74 ± 0.02 eV, Ea = 1.46 ± 0.02 eV
  C=NN=O.N   ΔE = -0.20 ± 0.02 eV, Ea = 1.55 ± 0.02 eV
C=C(/N=C\S)[SiH2]Cl
  C/C(=N\C=S)[SiH2]Cl   ΔE = -0.01 ± 0.02 eV, Ea = 1.10 ± 0.02 eV
  SC1CC([SiH2]Cl)=N1   ΔE = 0.47 ± 0.02 eV, Ea = 2.13 ± 0.02 eV
  S.[C-]#[N+]C(=C)[SiH2]Cl   ΔE = 1.11 ± 0.02 eV, Ea = 2.55 ± 0.02 eV
CC[C@H](C)[C@@]1(CC)CCS1
  C/C=C(/CCS)C(C)CC   ΔE = 0.16 ± 0.03 eV, Ea = 2.33 ± 0.09 eV
  C=C(CC)C(C)CC.C=S   ΔE = 1.28 ± 0.03 eV, Ea = 2.60 ± 0.09 eV
[O-]C1=CC[NH+]=C1F
  C=CC(=O)C(=N)F   ΔE = -0.79 ± 0.02 eV, Ea = 0.94 ± 0.02 eV
  O=C1C=CN=C1F.[H][H]   ΔE = 0.54 ± 0.02 eV, Ea = 2.65 ± 0.09 eV
  O=C1[C@H](F)N2C[C@@H]12   ΔE = 0.55 ± 0.02 eV, Ea = 2.69 ± 0.02 eV
CCC1(C(C)C)SPCN1C
  C/C=C(\C(C)C)N(C)CPS   ΔE = 0.85 ± 0.03 eV, Ea = 1.95 ± 0.03 eV
  CCC1(C(C)C)S[P-]C[NH+]1C   ΔE = 1.51 ± 0.03 eV, Ea = 2.04 ± 0.03 eV
  C=NC(CC)(SPC)C(C)C   ΔE = 0.44 ± 0.03 eV, Ea = 3.56 ± 0.09 eV
  CC[C@H](C)[C@]1(CC)NCPS1   ΔE = -0.34 ± 0.03 eV, Ea = 4.80 ± 0.09 eV